Computed reactions, easiest found (electronic energies, gas phase; reactants and products apart; closed-shell steps only)

Reactions of COCOCC(=O)O
- C=C(O)O.COC=O: barrier 68.0 ± 0.4 kcal/mol; ΔE +8.9 ± 0.3 kcal/mol
- COC.O=CC(=O)O: barrier 74.2 ± 0.3 kcal/mol; ΔE +14.4 ± 0.3 kcal/mol
- COCOC=C(O)O: barrier 77.6 ± 0.3 kcal/mol; ΔE +27.0 ± 0.3 kcal/mol  ([1,3] hydrogen shift)
- C=O.COCC(=O)O: barrier 77.6 ± 0.3 kcal/mol; ΔE +14.7 ± 0.3 kcal/mol  (loss of formaldehyde)
- COCOC=C=O.O: barrier 77.7 ± 0.3 kcal/mol; ΔE +45.2 ± 0.3 kcal/mol  (loss of water)
- COC1(O)COCO1: barrier 78.8 ± 0.4 kcal/mol; ΔE +5.3 ± 0.3 kcal/mol
- COCOC.O=C=O: barrier 79.5 ± 0.3 kcal/mol; ΔE -8.2 ± 0.3 kcal/mol  (loss of carbon dioxide)
- COC1OCC1(O)O: barrier 88.1 ± 0.3 kcal/mol; ΔE +21.2 ± 0.3 kcal/mol

Reactions of C=CC/C=C\C(C=O)C(C)=O
- C=CC/C=C\C(C=O)=C(/C)O: barrier 53.4 ± 0.4 kcal/mol; ΔE -5.8 ± 0.4 kcal/mol  ([1,3] hydrogen shift)
- C=CC/C=C\C(=C\O)C(C)=O: barrier 63.9 ± 0.5 kcal/mol; ΔE -6.8 ± 0.4 kcal/mol  ([1,3] hydrogen shift)
- C=CC/C=C\C(C=O)C(=C)O: barrier 70.5 ± 0.5 kcal/mol; ΔE +11.9 ± 0.4 kcal/mol  ([1,3] hydrogen shift)

Reactions of C=CC(=C)OC.COCOCCF
- CO/C(C)=C/CC(OC)OCCF: barrier 55.6 ± 2.2 kcal/mol; ΔE -25.2 ± 0.9 kcal/mol  (addition)
- C=C(OC)[C@@H](C)[C@H](F)COCOC: barrier 95.2 ± 0.9 kcal/mol; ΔE -26.4 ± 0.9 kcal/mol  (addition)